Isomers by computed energy, kcal/mol (gas phase, electronic energies; best shapes found; from a machine-learned potential, ±0.6 kcal/mol)

| isomer | energy |
|---|---|
| C=C(O)C1=C[C@@H](C)N[C@H]1N | 0.0 |
| C=C(O)/C=C/C(C)/N=C/N | 3.8 |
| C=C(O)[C@]12C[C@@H](C)N[C@H]1N2 | 12.5 |
| C=C(O)C(=C)C(N)/N=C/C | 13.8 |
| C[C@@H]1C[C@@]2(CC2=O)[C@H](N)N1 | 17.0 |

---

| isomer | energy |
|---|---|
| C=NOC(C=O)/C(C)=C(/C)N | 0.0 |
| CC1=N[C@H](O)[C@H]2ON(C)[C@@]12C | 0.2 |
| C=C1N[C@H](O)[C@H]2ON(C)[C@@]12C | 4.2 |
| CC(=N)[C@@]1(C)[C@@H](C=O)ON1C | 11.7 |
| C=C(C(C)=N)N(C)O/C=C/O | 22.1 |

---

| isomer | energy |
|---|---|
| C[C-]1N(C)N[S+]1Br | 0.0 |
| CN1NSC1(C)Br | 6.6 |
| C=C(Br)SNNC | 8.0 |
| C[N+](=N)C(C)([S-])Br | 8.1 |
| C/C(Br)=[N+](/C)N[S-] | 27.1 |

---

| isomer | energy |
|---|---|
| CC1CC=C(CN)C=N1 | 0.0 |
| CC1CC=NC=C1CN | 0.4 |
| C[C@@H]1C=CN=C[C@@H]1CN | 3.3 |
| NC[C@@]12C=NCC[C@@H]1C2 | 9.3 |
| C[C@@]12C[C@@H]1N=C[C@H]2CN | 11.2 |
| C=C/N=C\C(=C\C)CN | 24.0 |